Calculated reactions (gas phase, no zero-point energy; closed-shell steps only; machine-learned potential)

From CN1CON(C)C1=C=S

| product | barrier (kcal/mol) | kind |
|---|---|---|
| C/N=C1\C(=S)N1C.C=O | 30.2 ± 0.6 | loss of formaldehyde |
| C/N=C1\C(=S)OCN1C | 30.7 ± 2.1 | [1,3] shift of a group |
| C/N=C(\C=S)N(C)C=O | 31.4 ± 2.1 |  |
| C=[N+]1CON(C)/C1=C\[S-] | 34.3 ± 0.6 | [1,4] hydrogen shift |
| C=NOCN(C)C#CS | 42.3 ± 0.7 |  |


From CC#C[C@]1(C)CC[C@@H]1C

| product | barrier (kcal/mol) | kind |
|---|---|---|
| C=CCCC(C)=C=CC | 46.3 ± 0.4 |  |


From FCCC1=NNCC1

| product | barrier (kcal/mol) | kind |
|---|---|---|
| FCCC1=CC[NH2+][N-]1 | 59.9 ± 0.6 | hydrogen shift |
| C=CC1=NNCC1.F | 62.3 ± 0.6 | loss of hydrogen fluoride |
| C=[NH+][N-]C(=C)CCF | 66.1 ± 0.6 | ring opening |
| FCCC1=[NH+][N-]CC1 | 67.8 ± 0.6 | [1,2] hydrogen shift |
| FC/C=C1/CCNN1 | 72.6 ± 0.6 | [1,3] hydrogen shift |
| FCCC1CCN=N1 | 111.8 ± 2.1 | [1,3] hydrogen shift |


From C[C@@H](S)[C@@H](C)N(C)CO

| product | barrier (kcal/mol) | kind |
|---|---|---|
| C=O.CN[C@H](C)[C@@H](C)S | 38.6 ± 0.6 | loss of formaldehyde |
| CC=S.CCN(C)CO | 73.8 ± 0.6 |  |
| C.CC(C=S)N(C)CO | 89.3 ± 2.1 | loss of methane |